Computed reactions, easiest found (gas phase, no zero-point energy; machine-learned potential)

{
 "reactant": "NC[C@@H]1O[C@H]1[N+](=O)[O-]",
 "reactions_kcal_mol": [
  {
   "product": "NCC(C=O)ON=O",
   "barrier": 45.7,
   "reaction_energy": -19.4,
   "error": 0.6
  },
  {
   "product": "NCC(C=O)[N+](=O)[O-]",
   "barrier": 53.6,
   "reaction_energy": -20.6,
   "error": 2.1
  },
  {
   "product": "NCC1OC=[N+]([O-])O1",
   "barrier": 56.5,
   "reaction_energy": 0.1,
   "error": 0.6,
   "type": "[1,3] shift of a group"
  },
  {
   "product": "NC[C@@H]1O[C@H]1ON=O",
   "barrier": 61.7,
   "reaction_energy": -2.5,
   "error": 0.6,
   "type": "[1,2] shift of a group"
  },
  {
   "product": "NCC1O/C1=[N+](\\[O-])O",
   "barrier": 65.1,
   "reaction_energy": 30.6,
   "error": 0.6,
   "type": "[1,3] hydrogen shift"
  }
 ]
}